Loss of acetylene, calculated (gas phase, electronic energies; products apart, ions in contact; closed-shell steps only)

(barrier, reaction energy; kcal/mol)
- C=COC1=NN=CC1 → C#C.O=C1CC=NN1: 51.3 ± 0.6, 14.9 ± 0.6
- C=CSC(=C)C#N → C#C.CC(=S)C#N: 59.2 ± 0.5, 35.7 ± 0.5
- C=CC(C)(C#CS)/C=C/C → C#C.C/C=C/C(C)=C=CS: 68.6 ± 0.7, 32.2 ± 0.7
- C=C/C=C1\C=CC=[O+]1 → C#C.C=C1C=CC=[O+]1: 70.9 ± 0.4, 49.8 ± 0.3
- C=CC1CCCS/C1=C(\C)N → C#C.CC(N)C1=CCCCS1: 74.8 ± 0.8, 42.1 ± 0.8
- C=CO/C=C\C#N → C#C.N#CCC=O: 77.5 ± 0.5, 26.8 ± 0.5